Computed activation energies (gas phase, electronic energies; relative to separate molecules; closed-shell steps only; machine-learned potential)

# O=C/C=C/OC(F)(F)F.c1ccoc1
* O=C[C@H]1[C@H](OC(F)(F)F)[C@H]2C=C[C@@H]1O2, barrier 22.4 ± 1.0 kcal/mol
* FC(F)(F)O[C@H]1C=CO[C@@H]2OC=C[C@@H]21, barrier 30.8 ± 1.0 kcal/mol
* O=C=C[C@H](OC(F)(F)F)[C@H]1CC=CO1, barrier 45.4 ± 1.0 kcal/mol
* FC(F)(F)OC/C=C\Oc1ccoc1, barrier 66.8 ± 1.0 kcal/mol
* OC(/C=C/OC(F)(F)F)c1ccoc1, barrier 71.7 ± 1.0 kcal/mol

---

# N#CC/C=C\C=O.NN
* N#CCC(/C=C/O)NN, barrier 48.9 ± 0.6 kcal/mol
* N=C(C/C=C\C=O)NN, barrier 50.5 ± 0.6 kcal/mol
* N#CCCC(C=O)NN, barrier 51.6 ± 0.6 kcal/mol

---

# NN.O=C/C=C/c1ccccc1
* NNC(C=O)Cc1ccccc1, barrier 48.4 ± 0.8 kcal/mol
* N=[NH2+].[O-]/C=C/C=C1/C=CC=CC1, barrier 55.7 ± 2.2 kcal/mol
* NNC1(/C=C/C=O)C=CC=CC1, barrier 71.2 ± 0.9 kcal/mol
* NNC(C=O)/C=C1\C=CC=CC1, barrier 72.9 ± 0.9 kcal/mol

---

# CC(=O)O/C=C/C=O.NN
* CC(=O)NN.O=C/C=C/O, barrier 19.0 ± 0.7 kcal/mol
* CC(=O)OCC(C=O)NN, barrier 59.2 ± 0.7 kcal/mol
* C.NNC(=O)O/C=C/C=O, barrier 75.0 ± 0.7 kcal/mol

---

# NC(=O)/C=C/C=O.NN
* NNC(/C=C\O)C(N)=O, barrier 15.0 ± 0.6 kcal/mol

---

# NN.O=C/C=C\Cl
* NNC(Cl)/C=C\O, barrier 17.7 ± 0.5 kcal/mol
* Cl.NN/C=C\C=O, barrier 26.2 ± 0.5 kcal/mol

---

# NN.O=C/C=C/c1ccncc1
* C=Cc1ccncc1.NNC=O, barrier 60.0 ± 0.8 kcal/mol
* NNC1(/C=C/C=O)C=CN=CC1, barrier 63.6 ± 0.8 kcal/mol

---

# NN.O=C/C=C\c1ccccc1
* NNC(CC=O)c1ccccc1, barrier 38.0 ± 0.8 kcal/mol
* NNC(C=O)Cc1ccccc1, barrier 43.8 ± 0.9 kcal/mol

---

# CP(C)/C=C/C=O.NN
* CP(C)/C=C/C(O)NN, barrier 29.5 ± 0.6 kcal/mol
* CP(C)C(CC=O)NN, barrier 44.5 ± 0.6 kcal/mol
* CP(C)CC(C=O)NN, barrier 47.9 ± 0.6 kcal/mol
* C=CP(C)C.NNC=O, barrier 60.3 ± 0.6 kcal/mol

---

# NN.O=C/C=C\C(=O)O
* NNC(C=O)CC(=O)O, barrier 35.1 ± 0.6 kcal/mol

---

# NN.O=C/C=C\c1cccs1
* NNC(O)/C=C\c1cccs1, barrier 27.8 ± 0.8 kcal/mol
* NNC1CC=C(/C=C\C=O)S1, barrier 55.5 ± 0.8 kcal/mol

---

# CC(=O)/C=C\C=O.[N-]=[N+]=N
* CC(=O)[C@H]1N=NN[C@H]1C=O, barrier 13.9 ± 0.7 kcal/mol
* CC(=O)[C@H]1NN=N[C@H]1C=O, barrier 17.8 ± 0.7 kcal/mol
* CC(=O)/C=C\C1NN=NO1, barrier 21.2 ± 0.7 kcal/mol
* CC1(/C=C\C=O)NN=NO1, barrier 26.6 ± 0.7 kcal/mol
* CC(=O)CC(C=O)N=[N+]=[N-], barrier 30.4 ± 0.7 kcal/mol
* CC(=O)C(CC=O)N=[N+]=[N-], barrier 31.4 ± 0.7 kcal/mol
* CC(=O)/C=C\C1N=NNO1, barrier 39.2 ± 0.7 kcal/mol